Isomers, calculated energies in kcal/mol (electronic energies, gas phase; best shapes found)

isomer,energy
COC1NC1=O,0.0
COC1OC1=N,0.9 ± 0.4
COC1N=C1O,4.9 ± 0.4

isomer,energy
C=CC(=O)C(C)=S,0.0
CC(=S)C1=CCO1,23.1 ± 0.5
C=C(S)C1=CCO1,27.6 ± 0.5
CC1=[S+]C/1=C/C[O-],86.1 ± 2.1